Computed reactions and their energies (gas phase, electronic energies; reactants and products apart; closed-shell steps only; from a machine-learned potential, ±0.6 kcal/mol)

**CC1=CC[C@H]2C[C@]1(O)N2**
→ CC1=CCC(N)CC1=O: ΔE = -22.4 kcal/mol
→ C=CC/C=C(/C)C(=N)O: ΔE = -0.6 kcal/mol
→ CC1=CCC(C)NC1=O: ΔE = -34.2 kcal/mol
→ C=C[C@H](C)[C@]1(O)CC=N1: ΔE = 18.1 kcal/mol

**O[C@H]1C2=C[C@H](C2)C(Br)=C1F**
→ C=C1C=CC(Br)=C(F)C1O: ΔE = -61.6 kcal/mol  (ring opening)
→ F[C@]12O[C@H]1[C@@H]1C[C@H]3[C@@H]1[C@]32Br: ΔE = -28.6 kcal/mol
→ OC1=C2C[C@H]3[C@@H]2[C@@]3(Br)[C@H]1F: ΔE = 25.6 kcal/mol

**CC(O)(F)ON1NS1.OCC1(S)C=C1**
→ C[C@](F)(O/C=C\[C@@H](S)CO)ON1NS1: ΔE = -45.4 kcal/mol

**CC(C)(C)[C@H]1CC[C@@H](OC(F)(F)F)C1**
→ CC(C)(C)C1C=CCC1.OC(F)(F)F: ΔE = 15.4 kcal/mol

**O=C1CCC(=O)C1(Cl)Br**
→ O=C1CC/C(=C(/Cl)Br)O1: ΔE = -1.0 kcal/mol  ([1,3] shift of a group)
→ O=C(Br)C1(Cl)CCC1=O: ΔE = 10.6 kcal/mol
→ O=C=CC/C(O)=C(/Cl)Br: ΔE = 26.6 kcal/mol
→ O=C1CC=C(O)C1(Cl)Br: ΔE = 5.5 kcal/mol  ([1,3] hydrogen shift)
→ O=C[C@H]1CC(=O)[C@]1(Cl)Br: ΔE = 21.1 kcal/mol
→ O=C=CCC(=O)C(Cl)Br: ΔE = 19.1 kcal/mol

**COC1=C2CN2N1**
→ COC(=N)C1=NC1: ΔE = -67.5 kcal/mol  (ring opening)
→ C=C1[N-][NH+]=C1OC: ΔE = -17.8 kcal/mol  (ring opening)